Isomers, calculated energies in kcal/mol (gas phase, no zero-point energy; best shapes found; machine-learned potential)

O=C1CCC(O)=C1O  0.0
O=C1CCC(=O)C1O  8.6 ± 0.3
OC1=CCC(O)=C1O  23.1 ± 0.3
CCC(=O)C(O)=C=O  25.0 ± 0.3
O=C=CC/C(O)=C/O  34.6 ± 0.3
O=C1[C@@H](O)[C@]2(O)C[C@H]12  44.8 ± 0.3

N=C1CNC[C@@H](N)[C@H]1S  0.0
NC1=CNC[C@@H](N)[C@H]1S  1.2 ± 0.6
NCCN/C=C(/N)C=S  14.2 ± 0.6
N[C@@H]1C=[NH+]C[C@@H](N)[C@H]1[S-]  32.5 ± 0.6

C[C@@H]1B(O)O[C@@H]1C  0.0
C/C=C(/C)OBO  4.7 ± 0.5
CC(=O)C(C)BO  20.4 ± 0.5
C=C(O)C(C)BO  33.1 ± 0.5

C=C1CN(CO)C(=O)C1=O  0.0
C=C1CN(OC)C(=O)C1=O  46.1 ± 0.7
C=C(/C=N/OC)C(=O)C=O  62.5 ± 0.7

CCN/C(C)=C/C=C=S  0.0
CC1(/C=C\C=S)CCN1  8.2 ± 0.6
C[C@@]12CCN1[C@H]2/C=C\S  17.9 ± 0.6
C/C1=C\C=C/SCCN1  54.0 ± 0.6
CC1(/[C-]=C\C=S)CC[NH2+]1  64.3 ± 0.6

COC(C)([O-])CCCO  0.0
COC(C)(C)OCC[O-]  29.3 ± 0.4
COC(C)(O)[CH-]CCO  31.7 ± 0.4
[CH2-]C(O)(CCCO)OC  41.0 ± 0.4

CC(N)CN/C(Cl)=N\CO  0.0
CC(N)C/C(=N\Cl)NCO  7.5 ± 0.7
CC(N)C/C(=N\CO)NCl  20.2 ± 0.7
C=C(NCl)N(CO)C(C)N  31.1 ± 0.7

C#CCC([O-])(CBr)OC  0.0
COC1(CBr)C[C-]=CO1  12.8 ± 0.7
[CH-]=C=CC(O)(CBr)OC  13.6 ± 0.6
C#CCC(O)([CH-]Br)OC  25.6 ± 0.6

NC1CC(Cl)=C(C(=S)Br)C1  0.0
C/C(Cl)=C(\CC=N)C(=S)Br  14.2 ± 0.7
N[C@@H]1CC2=C(Br)S[C@@]2(Cl)C1  14.9 ± 0.7
C/C(C(=S)Br)=C(/Cl)CC=N  14.9 ± 0.7
C=C(C(=S)Br)C(Cl)CC=N  15.2 ± 0.7
S=C(Br)[C@@H]1C[C@@H]2C[C@@]1(Cl)N2  17.1 ± 0.7
[NH3+]C1C=C(Cl)/C(=C(/[S-])Br)C1  28.3 ± 0.7

C=C(N)/C(C=O)=C/N  0.0
NC1=C(C=O)C(N)C1  12.1 ± 0.6
CC(N)C(=C=N)C=O  15.6 ± 0.6
N=C1CC(N)/C1=C/O  18.4 ± 0.6
N=C1CC(N)/C1=C\O  20.5 ± 0.6
N[C@@]12C[C@]1(N)/C2=C/O  61.8 ± 0.6